Calculated relative energies of isomers, kcal/mol (gas phase, electronic energies; best shapes found; ±0.7 kcal/mol)

CC/C(=C\C=S)OC(C)N < CC(N)OC1(CC=S)CC1 < CC(N)OC1(/C=C/S)CC1
0, 20, 22

C[C@H]1N[C@@H](CF)[C@@H](N)[C@@]1(C)O < C[C@@H](N)[C@](C)(O)C(=N)CCF < C[C@@H](N)[C@](C)(O)/C(N)=C\CF
0, 9, 10

CC(C)C1CCOC1=S < C=CC(C(O)=S)C(C)C < CC(C)C1=C(S)OCC1 < CC(C)C(C=S)CC=O < CC(C)C(=C=S)CCO
0, 11, 13, 17, 28

CC(CCl)NC=N < C[C@H](N)[C@H](Cl)C=N < C=CC(Cl)C(N)N < C[C@@H]1N[C@@H](N)[C@H]1Cl
0, 7, 11, 16

C[C@@]1(O)N=C([C@H](N)Cl)B1N < C/N=C(/O)C(=BN)C(N)Cl ≈ C[NH+]1C(=O)[B-](N)=C1C(N)Cl < CN1[C@@]2(O)B(N)[C@@]12[C@H](N)Cl < CN([C]O)/C(=B\N)C(N)Cl
0, 11, 11, 34, 51

C=C=C(OC=O)C(C)=N < C=C1CC2=C1OCON2 < C=C=C1OCONC1=C
0, 50, 55

C#CC(=C=C(C)C)CN < CC(C)=CC1=C=CNC1 < C=C(C)C1=C(CN)C1=C
0, 3, 4

C#C/C(C)=C1\CCNSS1 < C#C/C(C)=C(\C)SSN=C < C=C=C(C)C(=S)C/C=[NH+]\[S-]
0, 16, 17

CN1[C@@H](Cl)CO[C@@H]1N < CN1C[C@@H](Cl)O[C@@H]1N < CN(C=N)C(Cl)CO < CNC(Cl)COC=N
0, 2, 5, 8

CC1=CC(C/N=C\Cl)CC1 < C=N[C@@H](Cl)[C@]1(C)C=CCC1 ≈ C=N[C@@H](Cl)[C@@]1(C)C=CCC1
0, 4, 4